Isomers, calculated energies in kcal/mol (electronic energies, gas phase; best shapes found; from a machine-learned potential, ±0.7 kcal/mol)

C#CC1C=C(F)C(C)=NC1  0.0
FC1=C2CC[C]N2CC=C1  4.9
C#CN1C=CC=C(F)C1C  8.3
C#CN1CCC=C(F)C1=C  9.4
C#CN1CC=CC(F)=C1C  11.4
C#C/N=C(C)/C(F)=C\C=C  18.2
C=CC1C=C=NC(C)=C1F  29.3